Hydrogen transfer between molecules: 4 computed examples (gas phase, no zero-point energy; relative to separate molecules; products in contact; from a machine-learned potential)

reaction energy, barrier in kcal/mol
C#CP.O=CSC#CBr | C#C[PH-].O=C[S+]=C=CBr | 25.7 ± 2.1 | 27.1 ± 2.1
CC(S)C(=O)O.CC1=CNC1=S | CC(=[SH+])C(=O)O.CC1=C([S-])NC1 | 23.0 ± 2.2 | 35.1 ± 2.2
CC=C=CN=N.OCC1=NOC1 | C/C=C\C=[N+]=N.O/C=C1/CO[N-]1 | 14.3 ± 2.2 | 38.4 ± 0.9
C#CC(=N)SC.FC1CN1S | C=C=C([NH-])SC.FC1C[N+]1=S | 32.2 ± 2.1 | 41.2 ± 2.2